Loss of ethanol: 5 computed examples (electronic energies, gas phase; products apart; closed-shell steps only; ±0.6 kcal/mol)

(reaction energy; kcal/mol)
C=C(OCC)C(C)CS>>C#CC(C)CS.CCO  +36
C#C[C@](S)(Br)[C@@H](C)O>>C#CC(=S)Br.CCO  +21
C=CC(=C=C=O)C(O)OCC>>C=CC(=C=C=O)C=O.CCO  +16
CCO/C(O)=C/CC(C)S>>CC(S)CC=C=O.CCO  +17
CCOC(C)C(C)=O>>C=CC(C)=O.CCO  +17